Calculated reactions, lowest barriers found (gas phase, no zero-point energy; reactants and products apart; from a machine-learned potential)

reaction, barrier, reaction energy (kJ/mol)
C[C@@H]1[C@@H](Cl)SCCN1C>>CC1=CSCCN1C.Cl  189 ± 3  45 ± 3
C[C@@H]1[C@@H](Cl)SCCN1C>>C=CS[C@H](Cl)[C@@H](C)NC  277 ± 3  72 ± 3
C[C@@H]1[C@@H](Cl)SCCN1C>>C=CC(Cl)SCCNC  301 ± 3  84 ± 3
C[C@@H]1[C@@H](Cl)SCCN1C>>C/C(=C\Cl)N(C)CCS  307 ± 9  65 ± 3
C[C@@H]1[C@@H](Cl)SCCN1C>>CC(CCl)N(C)CC=S  321 ± 9  84 ± 3
C[C@@H]1[C@@H](Cl)SCCN1C>>CCN(C)C(C)C(=S)Cl  336 ± 9  64 ± 3
C[C@@H]1[C@@H](Cl)SCCN1C>>C=CN(C)[C@H](C)[C@H](S)Cl  350 ± 9  68 ± 3
C[C@@H]1[C@@H](Cl)SCCN1C>>CC(C=S)N(C)CCCl  353 ± 3  86 ± 3
C[C@@H]1[C@@H](Cl)SCCN1C>>C.CN1C=C(Cl)SCC1  409 ± 3  70 ± 3
C=C(CO)CF.OP1CCC1>>CC(CO)(CF)OP1CCC1  192 ± 3  -77 ± 3
C=C(CO)CF.OP1CCC1>>OCC(CF)COP1CCC1  241 ± 3  -55 ± 3